Calculated reactions (electronic energies, gas phase; relative to separate molecules; closed-shell steps only; machine-learned potential)

Start: CCOP(F)F.C[SiH2]C(=S)Cl
→ CCOPF.C[SiH](F)C(=S)Cl: barrier 221 ± 3 kJ/mol

* * *

Start: O=C1CN=C(F)C1=O
→ O=C=C(F)/N=C\C=O: barrier 301 ± 9 kJ/mol
→ O=C1C=[NH+]C(F)=C1[O-]: barrier 309 ± 9 kJ/mol
→ O=C1C(O)=CN=C1F: barrier 345 ± 2 kJ/mol
→ O=C=C/N=C(/F)C=O: barrier 374 ± 3 kJ/mol
→ O=C1C=NC(F)=C1O: barrier 407 ± 3 kJ/mol

* * *

Start: C=C(NN)C(=C)C(C)C
→ CC(C)C1=C(NN)CC1: barrier 181 ± 3 kJ/mol

* * *

Start: CCCC(O)C(=N)O
→ CCCC(O)C(N)=O: barrier 148 ± 2 kJ/mol
→ CCC[C@H]1O[C@]1(N)O: barrier 193 ± 2 kJ/mol
→ CC/C=C/C(=N)O.O: barrier 310 ± 2 kJ/mol
→ CCCCO.N=C=O: barrier 371 ± 2 kJ/mol
→ CCCC(O)=C=N.O: barrier 381 ± 2 kJ/mol
→ CCC/C(O)=C(\N)O: barrier 389 ± 2 kJ/mol

* * *

Start: CC1=CSCC1.[C-]#[N+]/C(C)=C/Cl
→ [CH]N(/C(C)=C/Cl)C1SCC=C1C: barrier 171 ± 4 kJ/mol
→ [CH]N(/C(C)=C/Cl)C1SCCC1=C: barrier 174 ± 4 kJ/mol
→ CC#CCl.[C-]#[N+][C@H]1SCC[C@@H]1C: barrier 379 ± 9 kJ/mol

* * *

Start: C=C(N)C1=C(Cl)CCC1
→ CC(=N)C1=C(Cl)CCC1: barrier 263 ± 3 kJ/mol
→ C/C(N)=C1/CCC=C1Cl: barrier 326 ± 3 kJ/mol

* * *

Start: O[C@]12ON(S)C[C@@]1(Cl)O2
→ C=NS.O=C(O)C(=O)Cl: barrier 24 ± 3 kJ/mol
→ O=C1OC1(Cl)CN(O)S: barrier 213 ± 3 kJ/mol

* * *

Start: COC1(OC)CCCC=N1
→ C=O.COC1=NCCCC1: barrier 171 ± 3 kJ/mol
→ C/N=C/CCCC(=O)OC: barrier 275 ± 3 kJ/mol
→ COC.O=C1CCCC=N1: barrier 316 ± 3 kJ/mol

* * *

Start: CC#COC(C)(C)O
→ CC(C)=O.CC=C=O: barrier 84 ± 1 kJ/mol
→ C=C(C)O.CC=C=O: barrier 142 ± 1 kJ/mol
→ CC#CO.CC(C)=O: barrier 169 ± 1 kJ/mol

* * *

Start: CCCCSC=N
→ C=CCC.NC=S: barrier 224 ± 2 kJ/mol
→ C#N.CCCCS: barrier 272 ± 2 kJ/mol
→ C=CCC.N=CS: barrier 315 ± 2 kJ/mol
→ C[C@H]1CCS[C@H]1N: barrier 375 ± 2 kJ/mol
→ N=CCCCCS: barrier 393 ± 2 kJ/mol
→ CC[C@H]1CS[C@@H]1N: barrier 401 ± 2 kJ/mol

* * *

Start: OC1=CCNN[C]1
→ N=C=C(O)C1CN1: barrier 153 ± 9 kJ/mol
→ OC1=CCNN=C1: barrier 177 ± 2 kJ/mol
→ OC1=[C-][NH2+]NC=C1: barrier 232 ± 2 kJ/mol
→ C=N.N=C1C=C1O: barrier 256 ± 2 kJ/mol
→ OC1=CNNC=C1: barrier 274 ± 2 kJ/mol

* * *

Start: C=CN(COCC)C(=O)Br
→ C=C/N=C\OCC.O=CBr: barrier 343 ± 3 kJ/mol
→ C=CN(C)C(=O)Br.CC=O: barrier 346 ± 3 kJ/mol
→ C=C/N=C(\Br)OCC.C=O: barrier 351 ± 3 kJ/mol
→ C=O.CCC/C=N/C(=O)Br: barrier 356 ± 3 kJ/mol
→ C=C[N+](=C)C(=O)Br.CC[O-]: barrier 370 ± 10 kJ/mol
→ C=CN(C=O)C(=O)Br.CC: barrier 398 ± 9 kJ/mol
→ C=C.CCO/C=N/C(=O)Br: barrier 449 ± 3 kJ/mol